Calculated reactions, lowest barriers found (electronic energies, gas phase; reactants and products apart; machine-learned potential)

From C#CNCC=C.C/C(=C\N)PO
1. C#CN/C=C/CC(C)(CN)PO; barrier 40.0 ± 0.9 kcal/mol   energy change -19.1 ± 0.8 kcal/mol  (addition)


From O[C@H]1C[C@H]1SS
1. O=CC[CH-][SH+]S; barrier 47.5 ± 0.5 kcal/mol   energy change 30.9 ± 0.4 kcal/mol
2. OCCC=S=S; barrier 55.6 ± 0.5 kcal/mol   energy change -1.6 ± 0.4 kcal/mol
3. OC(C=S)CS; barrier 63.4 ± 0.5 kcal/mol   energy change -6.6 ± 0.4 kcal/mol
4. O=CCC(S)S; barrier 65.1 ± 2.1 kcal/mol   energy change -12.5 ± 0.4 kcal/mol
5. O[C@H]1CS[C@H]1S; barrier 69.0 ± 0.5 kcal/mol   energy change -9.2 ± 0.4 kcal/mol
6. CC(C=O)SS; barrier 72.5 ± 0.4 kcal/mol   energy change -19.6 ± 0.4 kcal/mol
7. OC1CC1[SH]=S; barrier 74.1 ± 2.0 kcal/mol   energy change 18.3 ± 0.4 kcal/mol  ([1,2] shift of a group)


From CCOC/C(C)=C\NC
1. C=C(C)/C=N/C.CCO; barrier 39.7 ± 0.7 kcal/mol   energy change 7.7 ± 0.6 kcal/mol  (loss of ethanol)
2. C=C(C)CNC.CC=O; barrier 48.9 ± 0.7 kcal/mol   energy change 8.3 ± 0.6 kcal/mol  (loss of acetaldehyde)
3. CCOCC(C)[C]NC; barrier 65.3 ± 0.6 kcal/mol   energy change 30.5 ± 0.6 kcal/mol  ([1,2] hydrogen shift)